Calculated reactions, lowest barriers found (electronic energies, gas phase; reactants and products apart)

reaction, reaction energy, barrier (kJ/mol)
CN(O)C(C=N)C(=O)C#N -> C=NO.N#C/C(O)=C\C=N | +43 ± 3 | 180 ± 3
CN(O)C(C=N)C(=O)C#N -> CN=O.N#C/C(O)=C\C=N | +97 ± 3 | 194 ± 3
CN(O)C(C=N)C(=O)C#N -> C=NC(C=N)C(=O)C#N.O | -86 ± 3 | 256 ± 3
CN(O)C(C=N)C(=O)C#N -> CN1OC(=N)C(=O)C1C=N | -23 ± 3 | 272 ± 3
[N-]=[N+]=N/C=C/c1cccs1 -> C1=NC1c1cccs1.N#N | -100 ± 3 | 124 ± 9
[N-]=[N+]=N/C=C/c1cccs1 -> N#C/C=C1\CC=CS1.N#N | -214 ± 3 | 325 ± 3
C=C(C)C1CN1.[CH2-][S+](C)C -> [CH2-][S+](C)CC(C)(C)C1CN1 | -95 ± 3 | 128 ± 3